Easiest computed reactions found for N#CCC(=O)O, by partner (gas phase, no zero-point energy; reactants and products apart; ±0.03 eV)

- methylborane → CB/N=C/CC(=O)O (barrier 0.23 eV, reaction energy -1.78 eV)
- hydrogen chloride → N#CCC(O)(O)Cl (barrier 1.25 eV, reaction energy 0.12 eV)
- 1,3-butadiene → O=C(O)CC1=NCC=CC1 (barrier 1.21 eV, reaction energy -1.13 eV)
- silane → N#CCC(O)O[SiH3] (barrier 1.71 eV, reaction energy -1.17 eV)
- methylamine → CN.N#CC=C(O)O (barrier 0.58 eV, reaction energy 0.64 eV)
- formonitrile oxide → N#CCC(=O)O/C=N\O (barrier 0.41 eV, reaction energy -0.99 eV)
- cyclopentadiene → O=C(O)CC1=N[C@H]2C=C[C@@H]1C2 (barrier 1.05 eV, reaction energy -0.29 eV)
- pyrrole → N#CCC(=O)OC1C=CNC1 (barrier 1.31 eV, reaction energy 0.33 eV)
- ethanol → CCO.N#CC=C(O)O (barrier 1.10 eV, reaction energy 0.64 eV)